Calculated reactions, lowest barriers found (gas phase, no zero-point energy; products apart)

Start: CC=C=CC(CC)CN
* CC[C@@H]1C=[C-][C@@H](C)[NH2+]C1, activation energy 221 ± 3 kJ/mol   ΔE = 216 ± 3 kJ/mol
* C/C=C/[C@@H]1[C@@H](C)[C@H]1CN, activation energy 258 ± 9 kJ/mol   ΔE = -20 ± 3 kJ/mol
* C[C@@H]1[C@@H]2CC[C@H](CN)[C@H]12, activation energy 346 ± 3 kJ/mol   ΔE = -74 ± 3 kJ/mol
* C=N.CC=C=CCCC, activation energy 425 ± 3 kJ/mol   ΔE = 97 ± 3 kJ/mol
* C#C[C@@H](CN)[C@H](C)CC, activation energy 439 ± 3 kJ/mol   ΔE = 11 ± 3 kJ/mol
* CC[C@@H]1C=C[C@@H](C)NC1, activation energy 455 ± 3 kJ/mol   ΔE = -110 ± 3 kJ/mol

Start: N=C=C1NCO1
* C=[NH+]C([O-])=C=N, activation energy 128 ± 2 kJ/mol   ΔE = -23 ± 9 kJ/mol
* C=O.N=C=C=N, activation energy 186 ± 2 kJ/mol   ΔE = 46 ± 2 kJ/mol
* N=C[C-]1[NH+]=CO1, activation energy 231 ± 2 kJ/mol   ΔE = 16 ± 2 kJ/mol

Start: CCC(=C=O)C1=CCOC1=S
* CCC1=C2C(=S)OCC2C1=O, activation energy 161 ± 3 kJ/mol   ΔE = 91 ± 3 kJ/mol
* C=CC1(C(=C=O)CC)SC1=O, activation energy 214 ± 3 kJ/mol   ΔE = 94 ± 3 kJ/mol
* CCC(=C=O)C(=C=S)CC=O, activation energy 243 ± 3 kJ/mol   ΔE = 111 ± 3 kJ/mol
* CCC(=C=O)C(=C=S)/C=C\O, activation energy 322 ± 3 kJ/mol   ΔE = 122 ± 3 kJ/mol
* CCC1=C(O)C12C=COC2=S, activation energy 329 ± 3 kJ/mol   ΔE = 176 ± 3 kJ/mol